Isomers by computed energy, kcal/mol (gas phase, electronic energies; best shapes found; machine-learned potential, ±0.7 kcal/mol)

C=CCC/C(C#CC)=N/C  0.0
C=CCCC(=C=CC)N=C  6.3
C=CCCC1=C=C(C)CN1  16.0
CC1=C=C2CCC1CN2C  26.3

CC(C)/C=C/C([O-])CC#N  0.0
CC(C)[CH-]C(C=O)CC#N  18.5
CC(C)=C[C@H]1C(=N)C[C@H]1[O-]  24.4